Lowest calculated barriers found (electronic energies, gas phase; relative to separate molecules; closed-shell steps only)

reactant: CNC=C(N)N.NC(N)C1CC1
product: CN[C@@H](N[C@H](N)C1CC1)C(N)N
barrier: 2.45 ± 0.04 eV
reaction energy: -0.52 ± 0.04 eV

reactant: C[C@@]1(O)OC[C@H]1O
product: CC(=O)C(O)CO
barrier: 1.69 ± 0.01 eV
reaction energy: -0.73 ± 0.01 eV

reactant: C[C@@]1(O)OC[C@H]1O
product: CC(O)OCC=O
barrier: 3.69 ± 0.01 eV
reaction energy: -0.26 ± 0.01 eV